Loss of methane: 13 computed examples (gas phase, no zero-point energy; products apart; closed-shell steps only)

barrier, reaction energy in kcal/mol
- CO[C@]1(C)CP(N)[C@@H](C)N1 → C.COC1=NC(C)P(N)C1: 89.9 ± 0.7, 5.2 ± 0.7
- CCC(S)=C=C(C)N → C.CCC(=S)C#CN: 79.0 ± 0.6, 18.6 ± 0.6
- CC(=O)NC1CC(=O)OC1=O → C.O=C=NC1CC(=O)OC1=O: 87.8 ± 0.8, 19.0 ± 0.8
- C[C@@H](N)[C@H](C)P → C.CC(P)C=N: 86.2 ± 2.0, 14.2 ± 0.4
- CCN(C)P(C)C → C.C=[N+]([CH2-])P(C)C: 86.3 ± 0.5, 50.2 ± 0.5
- CC[C@]1(C)C[C@H](C)C(C)=CO1 → C.CCC1=CC(C)C(C)=CO1: 114.9 ± 0.5, 17.4 ± 0.4
- CN/C(C)=N/C(C)F → C.C=C(/N=C\F)NC: 83.1 ± 0.6, 29.4 ± 0.6
- C[C@H]1NC[C@@H]2CC[C@@H]21 → C.C1=NC[C@@H]2CC[C@H]12: 82.9 ± 2.1, 12.2 ± 0.6
- C[C@H]1NCC[C@@](F)([C@@H](C)Br)O1 → C.C[C@@H](Br)[C@]1(F)CCN=CO1: 96.6 ± 0.8, 11.2 ± 0.8
- CCC(S)=C=C(C)N → C.C/C=C(\S)C#CN: 91.2 ± 0.6, 23.8 ± 0.6
- CC1C=CC(=O)N1C → C.CC1=NC(=O)C=C1: 119.8 ± 2.1, 23.8 ± 0.6
- C=C[C@H](C)C[C@H](N)C(=C)C → C.C=C/C=C/C(N)C(=C)C: 83.1 ± 2.1, 16.4 ± 0.7
- C=CC1=CC(C)(Br)SN1 → C.C=Cc1cc(Br)sn1: 79.6 ± 0.7, -2.4 ± 0.6